Isomers, calculated energies in eV (electronic energies, gas phase; best shapes found; ±0.02 eV)

| isomer | energy |
|---|---|
| C=CC1=CCC1F | 0.00 |
| C/C=C1\C=CC1F | 0.14 |
| C=C[C@]12C[C@H]1[C@H]2F | 0.74 |